Calculated reaction path (gas phase, electronic energies; from a machine-learned potential, ±2 kJ/mol)

CCN(C)C(C)SN → CCN(C)C(C)=S.N (loss of ammonia)

22
reactant, positions in Å
C 1.39 -1.78 0.77
C 1.22 -0.28 0.96
N 0.47 0.34 -0.13
C 0.78 1.75 -0.26
C -0.96 0.07 -0.04
C -1.75 0.99 0.89
S -1.74 0.16 -1.67
N -1.01 -1.19 -2.40
H 1.98 -2.19 1.59
H 0.44 -2.30 0.75
H 1.91 -1.98 -0.17
H 2.21 0.19 0.97
H 0.77 -0.07 1.94
H 0.17 2.18 -1.06
H 0.60 2.33 0.66
H 1.83 1.86 -0.53
H -1.07 -0.96 0.28
H -1.26 1.07 1.86
H -2.76 0.59 1.04
H -1.84 1.99 0.48
H -1.71 -1.79 -2.81
H -0.34 -0.90 -3.11

22
transition state, 255 kJ/mol above the reactant
C 1.56 -1.54 0.51
C 1.31 -0.08 0.85
N 0.57 0.64 -0.18
C 0.76 2.08 -0.02
C -0.82 0.23 -0.28
C -1.76 0.81 0.77
S -1.44 0.20 -1.91
N -1.35 -1.65 -1.82
H 2.20 -2.00 1.25
H 0.63 -2.10 0.48
H 2.04 -1.62 -0.47
H 2.27 0.42 0.95
H 0.82 -0.01 1.83
H 0.20 2.60 -0.81
H 0.42 2.46 0.95
H 1.81 2.32 -0.13
H -1.00 -1.35 -0.74
H -1.38 0.59 1.77
H -2.75 0.37 0.68
H -1.88 1.90 0.71
H -2.24 -2.13 -1.93
H -0.65 -2.07 -2.43

22
product, -69 kJ/mol relative to the reactant
C 1.29 -1.09 1.08
C 0.90 0.36 1.29
N 0.26 0.94 0.11
C 1.14 1.36 -0.97
C -1.07 1.02 -0.05
C -1.93 0.51 1.08
S -1.76 1.64 -1.43
N -0.94 -1.95 -2.26
H 1.78 -1.49 1.97
H 0.41 -1.70 0.87
H 1.98 -1.20 0.24
H 1.78 0.96 1.50
H 0.23 0.46 2.14
H 0.91 0.82 -1.89
H 1.00 2.42 -1.17
H 2.17 1.17 -0.67
H -1.28 -1.00 -2.20
H -1.67 -0.51 1.36
H -2.96 0.54 0.76
H -1.82 1.15 1.96
H -1.21 -2.42 -1.41
H 0.07 -1.91 -2.27

Bond lengths, start to saddle to product (Å; atoms in order): C5–H17 1.09, 1.66, 2.95; S7–N8 1.70, 1.86, 3.78; N8–H17 2.69, 1.18, 1.01